Calculated relative energies of isomers, kcal/mol (electronic energies, gas phase; best shapes found; from a machine-learned potential)

C/N=C(\CN)C(C)(C)C ≈ C/N=C(\CN)CC(C)C < CNC1(CN)CC1(C)C
0, 0, 10 ± 1

CSC([O-])=S < COC(=S)[S-] < [S-]C1(S)CO1 < [CH2-]OC(=S)S < [CH2-][OH+]C(=S)[S-]
0, 17 ± 1, 48 ± 1, 72 ± 1, 90 ± 1

CC1N=CNCC1=O < C=CC(=O)C/N=C\N ≈ C=CC(=O)C/N=C/N < C=C(O)C(C)N=C=N < C=CN(C=N)CC=O ≈ CC1C(=O)CN1C=N
0, 13 ± 1, 13 ± 1, 18 ± 1, 19 ± 1, 19 ± 1

C#CC(C=C)N=C=O < C=CC1(N=C=O)C=C1 < C#C/C=C/COC#N < C=CC=C=COC#N
0, 11 ± 1, 20 ± 1, 22 ± 1

NCCNNC(N)=O < N=CNNCC(N)O < N[C@H]1CNN[C@@H](N)O1 < N=COC(N)CNN < N=CCNNC(N)O
0, 17 ± 1, 18 ± 1, 27 ± 1, 30 ± 1

CC1=CC(C)N(O)C1=O < CC1=C([O-])[N+](O)=C(C)C1 < CC1=C([O-])[N+](=O)C(C)C1 < C[C@H]1C[C@]2(C)ON1C2=O
0, 19 ± 1, 28 ± 2, 30 ± 1